Calculated reactions (electronic energies, gas phase; from a machine-learned potential)

CN(C=S)C(=S)N=O

| product | barrier (kcal/mol) |
|---|---|
| CN(C=S)C1=NOS1 | 32.3 ± 2.1 |
| C/N=C(\N=O)SC=S | 36.1 ± 2.1 |

CN(N)[C@](C)(O)[C@@]1(O)OS1

| product | barrier (kcal/mol) |
|---|---|
| CN(N)C(C)(O)C(=O)OS | 21.8 ± 0.7 |
| CN(N)C(C)(O)C(O)=S=O | 43.7 ± 0.7 |
| CC(=O)C1(O)OS1.CNN | 45.1 ± 0.7 |
| CN(N)C(C)(O)C(=O)SO | 49.0 ± 0.8 |
| CC(=O)N(C)N.O.[C]1OS1 | 53.5 ± 0.7 |

C[SiH2][C@](O)(OP)[C@@](C)(Br)SC

| product | barrier (kcal/mol) |
|---|---|
| Br.C=C(SC)C(O)(OP)[SiH2]C | 41.8 ± 0.8 |
| Br.C[C]SC.C[SiH2]C(=O)OP | 58.0 ± 0.8 |
| C.CS[C@](C)(Br)[C@]1(OP)O[SiH2]1 | 70.2 ± 0.8 |
| CSC(C)(Br)C(=O)OP.C[SiH3] | 79.6 ± 0.8 |

FC1(CS)CN1

| product | barrier (kcal/mol) |
|---|---|
| [CH2-]/[NH+]=C(/F)CS | 46.6 ± 0.5 |
| F.SCC1=NC1 | 58.4 ± 0.4 |
| CNC1(F)CS1 | 61.3 ± 0.4 |
| F.S/C=C1/CN1 | 62.0 ± 0.4 |
| NC/C(F)=C\S | 68.3 ± 0.4 |
| FC1(S)CNC1 | 72.7 ± 0.4 |